Loss of ammonia: 6 computed examples (gas phase, no zero-point energy; products apart; closed-shell steps only; machine-learned potential)

barrier, reaction energy in eV
C=C(C)C1=CNOC1N → C=C(C)c1cnoc1.N: 1.68 ± 0.03, -0.50 ± 0.03
C#CC(N)(O)CCP → C#CC(=O)CCP.N: 1.73 ± 0.02, +0.30 ± 0.02
NSCCl → N.S=CCl: 2.42 ± 0.01, +0.39 ± 0.01
CC1(N)CC(O)=N1 → CC1=NC(=O)C1.N: 2.69 ± 0.02, +0.48 ± 0.02
C=C/C=C/C(CC)CN → C=C/C=C/C(=C)CC.N: 2.77 ± 0.03, +0.41 ± 0.03
C=C(O)C(C)(N)CCF → C=C(O)/C(C)=C/CF.N: 3.04 ± 0.03, +0.70 ± 0.03